[R]CN=C=S with vinyl alcohol (addition): computed barriers against R (electronic energies, gas phase; relative to separate molecules; lowest routes found; machine-learned potential, ±0.6 kcal/mol)

R = 2-furyl: C=CO.S=C=NCc1ccco1 → O=CC/C(S)=N\Cc1ccco1

| R | barrier (kcal/mol) | reaction energy (kcal/mol) |
|---|---|---|
| chloro | 19 | -12 |
| fluoro | 20 | -12 |
| 2-furyl | 22 | -10 |
| carboxy | 23 | -10 |
| isopropenyl | 24 | -9 |
| hydroxy | 24 | -11 |
| methoxy | 24 | -10 |